Computed activation energies (gas phase, no zero-point energy; relative to separate molecules; closed-shell steps only; from a machine-learned potential)

reactant: C[C:1](CS)=[O:2].C[OH:3]
product: C[C:1](CS)([OH:2])[O:3]C
bonds: broken O3–H4; formed C1–O3, O2–H4
barrier: 145 ± 2 kJ/mol

reactant: C[C:2](=O)[CH2:1]S.C[OH:3]
product: C[C:2](=O)[O:3]C.S[CH3:1]
bonds: broken C1–C2, O3–H4; formed C1–H4, C2–O3
barrier: 257 ± 2 kJ/mol

reactant: C[OH:3].O=[C:1](CS)[CH3:2]
product: C[O:3][C:1](=O)CS.[CH4:2]
bonds: broken C1–C2, O3–H4; formed C1–O3, C2–H4
barrier: 312 ± 2 kJ/mol

reactant: C[C:2](=O)[CH2:1]S.O[CH3:3]
product: C[C:2](=O)[CH2:3]O.S[CH3:1]
bonds: broken C1–C2, C3–H4; formed C1–H4, C2–C3
barrier: 342 ± 2 kJ/mol

reactant: C1NOC(=[CH2:1])N1.O=C=[C:3](C#[CH:2])[Br:4]
product: O=C=[C:3]=C=[CH:2][CH2:1]C1=[NH+]CNO1.[Br-:4]
bonds: broken C3–Br4; formed C1–C2
barrier: 53 ± 4 kJ/mol

reactant: C1NO[C:2](=[CH2:1])N1.O=[C:4]=C(Br)C#[CH:3]
product: O=[C:4]1C(Br)=C=[CH:3][CH2:1][C:2]12NCNO2
bonds: formed C1–C3, C2–C4
barrier: 102 ± 4 kJ/mol

reactant: C/C(=C(\N)[CH3:1])[CH:2](C)[NH2:3]
product: C/C(C(N)=[CH2:1])=[CH:2]\C.[NH3:3]
bonds: broken C1–H4, C2–N3; formed N3–H4
barrier: 230 ± 2 kJ/mol

reactant: C/C(N)=C(/C)[CH:1]([CH3:2])[NH2:3]
product: C/C(N)=C(/C)[CH:1]=[CH2:2].[NH3:3]
bonds: broken C1–N3, C2–H4; formed N3–H4
barrier: 320 ± 2 kJ/mol

reactant: CC(/[C:2](C)=[C:1](\C)N)[NH2:3]
product: C[C@H]1[C@@:2](C)([C@H:1](C)N)[NH:3]1
bonds: broken N3–H4; formed C1–H4, C2–N3
barrier: 360 ± 2 kJ/mol

reactant: C/C(C(C)N)=[C:2](/[CH3:1])[NH2:3]
product: CC(C(C)N)=[C:2]=[NH:3].[CH4:1]
bonds: broken C1–C2, N3–H4; formed C1–H4
barrier: 439 ± 9 kJ/mol

reactant: OCCC[SH:1].[N+](#[CH:2])[O-:3]
product: OCCC[S:1]/[CH:2]=N\[OH:3]
bonds: broken S1–H4; formed S1–C2, H4–O3
barrier: 71 ± 2 kJ/mol

reactant: OCC[CH2:1]S.[N+](#[CH:2])[O-:3]
product: OCC[CH:1](S)/[CH:2]=N\[OH:3]
bonds: broken C1–H4; formed C1–C2, H4–O3
barrier: 205 ± 2 kJ/mol

reactant: C#[N+:2][O-:3].OCCC[SH:1]
product: C#[N:2].OCCC[SH:1]=[O:3]
bonds: broken N2–O3; formed S1–O3
barrier: 211 ± 2 kJ/mol

reactant: OC[CH2:1]CS.[N+](#[CH:2])[O-:3]
product: OC[CH:1](CS)/[CH:2]=N\[OH:3]
bonds: broken C1–H4; formed C1–C2, H4–O3
barrier: 224 ± 2 kJ/mol

reactant: NC1=CS[CH2:1][CH:2]1[Br:3]
product: Nc1cs[cH:1][cH:2]1.[BrH:3]
bonds: broken C1–H4, C2–Br3; formed Br3–H4
barrier: 120 ± 2 kJ/mol

reactant: NC1=[CH:1]SC[CH:2]1[Br:3]
product: NC1=[CH:2]CS[CH:1]1[Br:3]
bonds: broken C2–Br3; formed C1–Br3
barrier: 120 ± 2 kJ/mol

reactant: N[C:1]1=C[S:2][CH2:3]C1Br
product: N[C@@:1]1(C=[S:2])[C@H](Br)[CH2:3]1
bonds: broken S2–C3; formed C1–C3
barrier: 251 ± 9 kJ/mol

reactant: NC1=C[S:1][CH2:2][CH:3]1Br
product: N/C(C=[S:1])=[C:3](\Br)[CH3:2]
bonds: broken S1–C2, C3–H4; formed C2–H4
barrier: 335 ± 2 kJ/mol

reactant: CC(C)(C)[CH2:1][SH:2].[PH3:3]
product: CC(C)(C)[CH2:1][PH3:3][SH:2]
bonds: broken C1–S2; formed C1–P3, S2–P3
barrier: 320 ± 2 kJ/mol

reactant: CC(C)(C)[CH2:1][SH:2].[PH3:3]
product: CC(C)(C)[CH3:1].[SH:2][PH2:3]
bonds: broken C1–S2, P3–H4; formed C1–H4, S2–P3
barrier: 339 ± 9 kJ/mol

reactant: C[C:2](C)([CH2:1]S)[CH3:3].[PH3:4]
product: C[C:2](C)=[CH:1]S.[CH4:3].[PH3:4]
bonds: broken C1–H5, C2–C3, P4–H6; formed C3–H6, H5–P4
barrier: 378 ± 2 kJ/mol

reactant: C[C:1](CS)=[CH2:2].c1cc[cH:4]c([OH:3])c1
product: C[C@H:1](CS)[CH2:2][C@H:4]1C=CC=CC1=[O:3]
bonds: broken O3–H5; formed C1–H5, C2–C4
barrier: 159 ± 4 kJ/mol

reactant: N#C[NH:1]C#CC1=[CH:2]CCC1
product: N#C[N:1]=C=C=C1CCC[CH2:2]1
bonds: broken N1–H3; formed C2–H3
barrier: 270 ± 3 kJ/mol

reactant: N#C[NH:1]C#[C:2]C1=CCCC1
product: N#C[N:1]=C=[CH:2]C1=CCCC1
bonds: broken N1–H3; formed C2–H3
barrier: 270 ± 3 kJ/mol